[1,2] hydrogen shift: 6 computed examples (gas phase, no zero-point energy; closed-shell steps only; ±0.7 kcal/mol)

(reaction energy, barrier; kcal/mol)
CC1=C(F)C=NC(=O)C1>>CC1=C(F)[C]NC(=O)C1  +28.2  80.0
C[C@H]1[C@H](C)[C@@]2(O)BNN12>>C[C@H]1[C@H](C)[C@@]2(O)[BH2-]N=[N+]12  +36.4  48.6
COC/C(=N\CC(=O)OC)OC>>COC/C(=[NH+]\C=C(/[O-])OC)OC  +28.0  73.5
CO/C(CC1CC1)=N\CS(C)(=O)=O>>CO/C(CC1CC1)=[NH+]\C=S(C)(=O)[O-]  +29.8  80.1
CC(/C=N/N)(NO)C(=N)N>>CC(/C=N/N)([NH2+][O-])C(=N)N  +12.9  53.5
C[C@H](Cl)[Si@@H](C)ON>>CC(Cl)[Si-](C)[OH+]N  +56.5  82.3